Ring closure (ring of 4), calculated barrier (electronic energies, gas phase; closed-shell steps only; from a machine-learned potential)

barrier in kJ/mol
C/C=C/C(F)=C=O>>CC1C=C(F)C1=O  92 ± 2
C=CC(=C=O)C(C)(C)C>>CC(C)(C)C1=CCC1=O  115 ± 2
C=C(C=C=O)CC(O)O>>O=C1C=C(CC(O)O)C1  125 ± 2
C=C(N=O)[SiH](CCN)C(C)C>>CC(C)[SiH](CCN)C1=NOC1  138 ± 3
C=CC(=C=N)C(=O)Cl>>N=C1CC=C1C(=O)Cl  154 ± 2
C=C(N=O)C(C)CN>>CC(CN)C1=NOC1  155 ± 2
CCO/C(=C/CNC)N=O>>CCOC1=NOC1CNC  156 ± 9
C=C/N=C(/C)C(C)O>>C[C@@H](O)[C@@]1(C)CC=N1  161 ± 2
C/C=N\C=C(\F)C=O>>C[C@@H]1N=C[C@@]1(F)C=O  161 ± 2
C=C(/C(C)=C/CC)C(C)CF>>CC[C@@H]1CC([C@@H](C)CF)=C1C  170 ± 3
C=N/C=C1\CCSC1C>>C[C@@H]1SCC[C@]12C=NC2  180 ± 3
C=CC(=N)N(C)C>>C[N+]1(C)CC=C1[NH-]  248 ± 2